Calculated start, saddle point and product (electronic energies, gas phase; machine-learned potential, ±3 kJ/mol)

COCC1=CC(C(F)(F)F)C1 → C=C(/C=C\C(F)(F)F)COC (ring opening)

Start (Å)
C 0.5 0.3 -0.9
C -0.1 0.8 0.2
C -1.5 0.6 -0.3
C -0.9 0.1 -1.6
C 0.5 1.3 1.5
O 1.9 1.1 1.6
C 2.2 -0.3 2.0
C -1.2 -1.4 -1.9
F -2.5 -1.5 -2.3
F -0.5 -1.8 -2.9
F -1.0 -2.2 -0.9
H 1.5 0.2 -1.3
H -2.1 1.5 -0.4
H -2.1 -0.1 0.3
H -1.1 0.7 -2.5
H 0.4 2.4 1.5
H -0.0 0.9 2.3
H 3.3 -0.4 2.0
H 1.7 -0.5 2.9
H 1.8 -1.0 1.2

Saddle point (Å), 163 kJ/mol above the start
C 0.4 0.8 -1.0
C -0.2 1.0 0.2
C -1.6 0.9 0.0
C -0.6 0.2 -1.8
C 0.5 1.1 1.5
O 1.8 0.7 1.6
C 2.0 -0.7 1.6
C -1.0 -1.2 -1.6
F -2.3 -1.4 -1.9
F -0.3 -2.0 -2.4
F -0.8 -1.7 -0.4
H 1.4 1.2 -1.4
H -2.0 1.6 -0.7
H -2.2 0.4 0.7
H -0.7 0.4 -2.9
H 0.5 2.2 1.8
H -0.1 0.6 2.3
H 3.0 -0.9 1.6
H 1.5 -1.1 2.5
H 1.5 -1.2 0.7

Product (Å), -10 kJ/mol from the start
C 0.2 0.9 -1.0
C -0.4 0.8 0.4
C -1.7 0.5 0.6
C 0.0 0.1 -2.0
C 0.5 1.3 1.5
O 1.7 0.6 1.4
C 1.7 -0.7 1.7
C -0.7 -1.1 -2.1
F -2.0 -1.0 -2.3
F -0.3 -1.9 -3.1
F -0.6 -1.9 -1.0
H 0.8 1.8 -1.1
H -2.4 0.2 -0.2
H -2.1 0.4 1.6
H 0.5 0.4 -3.0
H 0.7 2.3 1.4
H -0.0 1.1 2.4
H 2.7 -1.1 1.7
H 1.2 -0.9 2.7
H 1.0 -1.3 1.0

Changing bonds at start, saddle and product (Å; atoms numbered as listed): C3–C4 1.56, 2.18, 3.16


C=C1O[C@@H](N)[C@@](C)(Cl)O1 → CC(=O)OC(C)(Cl)C=N

Start (Å)
C -1.3 1.9 1.4
C -0.7 0.9 0.8
O -1.0 -0.4 0.8
C -0.4 -1.0 -0.4
N -1.2 -1.1 -1.5
C 0.9 -0.1 -0.5
C 2.0 -0.5 0.3
Cl 1.4 0.1 -2.2
O 0.4 1.2 -0.1
H -1.0 2.9 1.4
H -2.2 1.6 2.0
H -0.1 -2.0 -0.0
H -2.0 -1.6 -1.3
H -1.4 -0.2 -1.9
H 2.4 -1.4 -0.1
H 1.7 -0.7 1.3
H 2.8 0.3 0.3

Saddle point (Å), 151 kJ/mol above the start
C -1.7 1.6 0.6
C -0.5 0.9 1.0
O -0.5 -0.2 1.7
C -0.2 -1.0 -0.6
N -1.3 -0.5 -1.1
C 1.0 -0.1 -0.4
C 2.1 -0.8 0.3
Cl 1.6 0.3 -2.1
O 0.6 1.1 0.1
H -1.5 2.5 0.1
H -2.5 1.6 1.3
H -0.1 -2.1 -0.4
H -2.1 -1.2 -1.1
H -1.6 0.5 -0.6
H 2.4 -1.7 -0.2
H 1.8 -1.0 1.3
H 2.9 -0.1 0.4

Product (Å), -44 kJ/mol from the start
C -1.5 2.1 0.9
C -0.7 0.8 0.8
O -0.7 -0.1 1.6
C -0.1 -1.5 -1.0
N -1.3 -1.2 -1.1
C 0.8 -0.4 -0.6
C 1.9 -0.8 0.4
Cl 1.7 0.1 -2.1
O 0.2 0.8 -0.3
H -0.8 2.9 0.7
H -1.9 2.2 1.8
H 0.4 -2.4 -1.2
H -1.8 -2.1 -1.4
H -2.2 2.0 0.1
H 2.5 -1.6 -0.0
H 1.4 -1.1 1.3
H 2.5 0.1 0.6

Bond lengths, start to saddle to product (Å; atoms in order): O3–C4 1.45, 2.44, 3.02; N5–H14 1.01, 1.16, 3.59; C1–H14 3.93, 1.67, 1.09


OCC1C=C(CCl)C1 → C=C(/C=C\CO)CCl (ring opening)

Start (Å)
C 0.6 -1.0 -0.1
C -0.7 -0.9 -0.4
C -0.6 0.5 -0.6
C 0.9 0.5 -0.3
C -1.8 -1.9 -0.4
Cl -2.4 -2.0 -2.1
C 1.3 1.2 1.0
O 1.3 2.6 0.6
H 1.3 -1.9 0.2
H -0.9 0.8 -1.6
H -1.2 1.2 0.1
H 1.5 0.7 -1.1
H -2.6 -1.7 0.2
H -1.4 -2.9 -0.2
H 2.3 0.9 1.3
H 0.6 1.0 1.8
H 1.5 3.1 1.4

Saddle point (Å), 162 kJ/mol above the start
C 0.8 -1.0 -0.4
C -0.6 -0.8 -0.5
C -0.7 0.6 -0.9
C 1.3 0.3 -0.2
C -1.7 -1.7 -0.1
Cl -2.9 -1.9 -1.5
C 1.1 1.1 1.0
O 0.9 2.4 0.7
H 1.3 -1.9 -0.6
H -0.2 0.9 -1.8
H -1.5 1.2 -0.5
H 2.3 0.5 -0.7
H -2.3 -1.3 0.7
H -1.4 -2.7 0.1
H 2.0 1.0 1.6
H 0.3 0.6 1.6
H 1.1 2.9 1.5

Product (Å), -22 kJ/mol from the start
C 0.5 -0.7 -0.7
C -0.9 -0.5 -0.3
C -1.4 0.8 -0.1
C 1.6 -0.1 -0.3
C -1.8 -1.7 -0.1
Cl -2.1 -2.6 -1.6
C 1.6 1.0 0.7
O 1.5 2.3 0.1
H 0.6 -1.5 -1.4
H -0.8 1.6 -0.3
H -2.4 0.9 0.2
H 2.5 -0.4 -0.7
H -2.8 -1.4 0.3
H -1.3 -2.4 0.6
H 2.5 0.9 1.3
H 0.7 0.9 1.4
H 1.8 2.9 0.7

Bond lengths, start to saddle to product (Å; atoms in order): C3–C4 1.56, 2.19, 3.10